Calculated reactions (gas phase, electronic energies; relative to separate molecules; closed-shell steps only; machine-learned potential)

Reactions of NSCCOB1CC1
* N[S+]1CCO[B-]12CC2, barrier 2 ± 2 kJ/mol
* C=COB1CC1.[NH3+][S-], barrier 219 ± 2 kJ/mol
* C=CSN.OB1CC1, barrier 293 ± 3 kJ/mol

Reactions of O=C(Cl)C1(Cl)CC=N1
* C=C/N=C(/Cl)C(=O)Cl, barrier 127 ± 2 kJ/mol
* C#N.C=C(Cl)C(=O)Cl, barrier 169 ± 9 kJ/mol
* O=C(Cl)C1=NC(Cl)C1, barrier 232 ± 2 kJ/mol
* O[C@]1(Cl)N2C=C[C@@]21Cl, barrier 269 ± 2 kJ/mol
* O=C1N=CCC1(Cl)Cl, barrier 275 ± 2 kJ/mol
* Cl.O=C(Cl)C1=NC=C1, barrier 284 ± 2 kJ/mol
* ClC1(Cl)CC=N1.[C-]#[O+], barrier 316 ± 2 kJ/mol
* [C-]#[N+]C(C)(Cl)C(=O)Cl, barrier 321 ± 2 kJ/mol

Reactions of C/N=C(\CSC)SC
* C=C(NC)SC.C=S, barrier 202 ± 2 kJ/mol
* CSCC(=S)N(C)C, barrier 252 ± 2 kJ/mol
* C=NC(=C)SC.CS, barrier 257 ± 2 kJ/mol
* C/N=C\CSC.C=S, barrier 468 ± 2 kJ/mol

Reactions of C/N=C(\CB(O)O)B(O)O
* C/N=C(\C)B(O)O.O=BO, barrier 287 ± 3 kJ/mol
* C/N=C\C(B(O)O)B(O)O, barrier 293 ± 9 kJ/mol
* C/N=C\CB(O)OB(O)O, barrier 295 ± 3 kJ/mol
* C=N/C(=C\B(O)O)B(O)O.[H][H], barrier 298 ± 3 kJ/mol
* C/N=C(\C)B(O)OB(O)O, barrier 302 ± 3 kJ/mol
* C/N=C\CB(O)O.O=BO, barrier 338 ± 3 kJ/mol

Reactions of C/C(O)=C(\C)C(N)(O)S
* C/C(O)=C(\C)C(N)=O.S, barrier 74 ± 3 kJ/mol
* C/C(O)=C(\C)C(N)=S.O, barrier 106 ± 3 kJ/mol
* C/C(O)=C(\C)C([NH3+])(O)[S-], barrier 120 ± 3 kJ/mol

Reactions of C=C(S)/C=C\C.N#CSCC=S
* C/C=C\C(=S)CC(=N)SCC=S, barrier 85 ± 4 kJ/mol
* CC1C=C(S)CN=C1SCC=S, barrier 115 ± 4 kJ/mol
* CC1C=C(S)CC(SCC=S)=N1, barrier 121 ± 4 kJ/mol

Reactions of CC(C)(N)B(N)C(O)F
* CC(C)(N)B(N)C=O.F, barrier 187 ± 3 kJ/mol
* C=C(C)N.NBC(O)F, barrier 231 ± 3 kJ/mol
* CC(C)=N.NBC(O)F, barrier 291 ± 3 kJ/mol
* C=C(C)B(N)C(O)F.N, barrier 298 ± 3 kJ/mol
* CC1(C)NB1N.OCF, barrier 323 ± 3 kJ/mol
* CC(C)(N)B=N.OCF, barrier 352 ± 3 kJ/mol
* CC(C)(N)B(N)C(=O)F.[H][H], barrier 371 ± 3 kJ/mol

Reactions of CC/N=C(\C#N)OCCOC
* C=C.COCCOC(=N)C#N, barrier 316 ± 3 kJ/mol
* COCCOC1=NC(C)N[C]1, barrier 325 ± 3 kJ/mol
* C=NC(=C=NC)OCCOC, barrier 368 ± 9 kJ/mol

Reactions of C/N=C/CN(C)C
* C=CNC.C=NC, barrier 255 ± 2 kJ/mol
* C/N=[C-]/C[NH+](C)C, barrier 257 ± 2 kJ/mol
* CN/C=C/N(C)C, barrier 278 ± 2 kJ/mol
* C=CN=C.CNC, barrier 319 ± 2 kJ/mol

Reactions of BC(C)C(=C)NN
* C=C(BCC)NN, barrier 195 ± 2 kJ/mol

Reactions of CO[SiH2]C(C)=S
* CO[Si@H]1S[C@H]1C, barrier 202 ± 2 kJ/mol
* CO/[SiH]=C(\C)S, barrier 226 ± 9 kJ/mol
* C=C(S)[SiH2]OC, barrier 249 ± 2 kJ/mol
* C.CC1=[S+][SiH]1[O-], barrier 373 ± 2 kJ/mol

Reactions of C/N=C(/CCF)C1CCC1
* C=N/C(=C/CCC)CCF, barrier 254 ± 3 kJ/mol